Lowest calculated barriers found (electronic energies, gas phase; products apart; ±0.02 eV)

# C=C(S)C(=C=S)N=O
1. C=C(S)c1[c-][s+]on1; activation energy 0.55 eV; ΔE -0.24 eV  (ring closure (ring of 5))
2. O=NC1=C(S)CC1=S; activation energy 1.06 eV; ΔE -0.11 eV  (ring closure (ring of 4))
3. C=C=S.ON=C=C=S; activation energy 1.71 eV; ΔE 1.37 eV
4. CC(=S)C(=C=S)N=O; activation energy 2.26 eV; ΔE -0.36 eV  ([1,3] hydrogen shift)